Calculated reaction energies (electronic energies, gas phase; relative to the pair in contact; products in contact; ±0.8 kcal/mol)

reaction, reaction energy (kcal/mol)
FC(F)c1ccccc1.[OH3+] >> F.F[CH+]c1ccccc1.O  -5
[Br-].c1ccc(C2CC2)cc1 >> BrCC[CH-]c1ccccc1  34
[Br-].c1ccc(C2CC2)cc1 >> [CH2-]C(CBr)c1ccccc1  63
[Br-].c1ccc(C2CC2)cc1 >> C1=CC1.[Br-].c1ccccc1  46
C=[NH2+].c1ccc(C2CC2)cc1 >> C1=C[C@@H]2C[NH2+][C@H]1C=C2C1CC1  6
C=[NH2+].c1ccc(C2CC2)cc1 >> C1=C[C@@H]2[NH2+]C[C@H]1C=C2C1CC1  6
C=[NH2+].c1ccc(C2CC2)cc1 >> [NH3+]CC1C=CC=CC1=C1CC1  15
C=[NH2+].c1ccc(C2CC2)cc1 >> [NH2+]=CC1C=CCC(C2CC2)=C1  8